Isomers by computed energy, kcal/mol (gas phase, no zero-point energy; best shapes found; machine-learned potential)

| isomer | energy |
|---|---|
| CC(C)SC1=CSCC1 | 0.0 |
| CC(C)SC#CCCS | 30.9 ± 0.6 |
| CC(C)SC(S)=C1CC1 | 35.4 ± 0.6 |

---

| isomer | energy |
|---|---|
| CC(=C=O)[Si](C)(C)C | 0.0 |
| C[Si](C)(C)CC=C=O | 9.9 ± 0.6 |
| C[Si](C)(C)C1CC1=O | 24.6 ± 0.6 |
| C[Si](C)(C)OC1=CC1 | 25.4 ± 0.6 |
| C[Si](C)(C)C1=C(O)C1 | 42.4 ± 0.6 |

---

| isomer | energy |
|---|---|
| C[C@H]1CO[C@](C)(S)[C@H]1N | 0.0 |
| C/C(S)=C(/N)C(C)CO | 4.4 ± 0.6 |
| C[C@@H](CO)C(=[NH2+])[C@H](C)[S-] | 21.5 ± 0.6 |
| C/C(S)=C(/[NH3+])[C-](C)CO | 58.0 ± 0.6 |

---

| isomer | energy |
|---|---|
| C/N=C/NC(C)(C)NO | 0.0 |
| CN/C=N/C(C)(C)NO | 3.1 ± 0.6 |
| C/N=C/NC(C)(C)[NH2+][O-] | 17.2 ± 0.6 |

---

| isomer | energy |
|---|---|
| CC1=CCC(=O)C1 | 0.0 |
| C=C(C)C(=C)C=O | 20.8 ± 0.3 |
| C=C(C)C1CC1=O | 43.3 ± 0.3 |

---

| isomer | energy |
|---|---|
| C1=NCCC(C2C=N2)=N1 | 0.0 |
| C=N/C=C1\CCN=C=N1 | 12.4 ± 0.7 |
| C/N=C\C1=CCN=C=N1 | 20.1 ± 0.7 |
| C=NCC12CC=NC1=N2 | 37.1 ± 0.7 |